Calculated barriers (gas phase, no zero-point energy; relative to separate molecules; closed-shell steps only)

product, barrier (kJ/mol)

**C=CON(C)O.N=C(Cl)CF**
C=CON(C)OC(=N)CF.Cl	146 ± 3
C=CON(C)OC(N)(Cl)CF	147 ± 3
**CC(C)=C(C)N(S)S**
C/C(C(C)C)=[N+](/[S-])S	132 ± 2
**NNC(=O)C(=O)Cl**
Cl.O=C1NNC1=O	143 ± 2
NNC(=O)Cl.[C-]#[O+]	194 ± 2
N/N=C(/O)C(=O)Cl	216 ± 2
N=N.O=CC(=O)Cl	386 ± 9
**CCOCC(=O)SN**
C=C(O)SN.CC=O	285 ± 3
CCO/C=C(/O)SN	302 ± 2
CCOC=C=O.NS	313 ± 2
NS.O=C1CCOC1	328 ± 2
NSC1(O)CCOC1	363 ± 2
**C#C/C(O)=N\O.C/C(BO)=C\N**
C#C[C@@](O)(N=O)[C@@H](N)[C@H](C)BO	133 ± 4
C=C(BO)C(N)/C=C/C(O)=N\O	151 ± 9
C#C[C@@](O)(NO)[C@@H](N)C(=C)BO	199 ± 4
**C=C(N)C#CCl.CN1C=C(C#N)N1C**
CN1[C@@H]2C(Cl)=C=C(N)C[C@]2(C#N)N1C	87 ± 4
CN1C=C(C2=NC(Cl)=C=C(N)C2)N1C	126 ± 4
C=C(C#CCl)NC(=N)C1=CN(C)N1C	226 ± 4
**C[C@@H]1[C@H]2CN1CN(N)N2C**
C=CC1CNCN(N)N1C	354 ± 3
**C=C=C(C(=C)C)C(N)S**
C=C=C(C(=C)C)C([NH3+])[S-]	125 ± 3
C=C=C(C=N)C(=C)C.S	161 ± 3
C=C(C)C#CC.NC=S	167 ± 3
C=C=C1C(N)SC1(C)C	213 ± 9
C#CC(=C(C)C)C(N)S	225 ± 3
C=C=C=C(C)C.N=CS	246 ± 3
C=C=CC(=C)C.NC=S	289 ± 3